Easiest reactions found, calculated (gas phase, electronic energies; products apart; from a machine-learned potential)

{"reactant": "COc1ccc(CCN=[N+]=[N-])cc1", "reactions_kcal_mol": [{"product": "COc1ccc(CC=N)cc1.N#N", "reaction_energy": -51, "barrier": 41, "error": 2, "type": "loss of nitrogen"}, {"product": "C=Cc1ccc(OC)cc1.[N-]=[N+]=N", "reaction_energy": 17, "barrier": 46, "error": 1}, {"product": "COc1ccc(C/C=N/N=N)cc1", "reaction_energy": 11, "barrier": 60, "error": 1, "type": "[1,4] hydrogen shift"}, {"product": "COc1ccc(C/C=N\\N=N)cc1", "reaction_energy": 13, "barrier": 63, "error": 1, "type": "[1,4] hydrogen shift"}]}

{"reactant": "CC(=O)C(C)N=[N+]=[N-]", "reactions_kcal_mol": [{"product": "CC(=N)C(C)=O.N#N", "reaction_energy": -56, "barrier": 39, "error": 2, "type": "loss of nitrogen"}, {"product": "C/N=C/C(C)=O.N#N", "reaction_energy": -47, "barrier": 40, "error": 2, "type": "loss of nitrogen"}, {"product": "C=CC(C)=O.[N-]=[N+]=N", "reaction_energy": 18, "barrier": 42, "error": 1}, {"product": "C/C(=N/[N+]#N)C(C)[O-]", "reaction_energy": 33, "barrier": 53, "error": 1, "type": "[1,2] hydrogen shift"}, {"product": "C/C=N\\N=N/C(C)=O", "reaction_energy": 12, "barrier": 60, "error": 1, "type": "[1,4] shift of a group"}, {"product": "CC(=O)/C(C)=N\\N=N", "reaction_energy": 12, "barrier": 61, "error": 1, "type": "[1,4] hydrogen shift"}, {"product": "CC(=O)/C(C)=N/N=N", "reaction_energy": 8, "barrier": 61, "error": 1, "type": "[1,4] hydrogen shift"}]}

{"reactant": "[N-]=[N+]=NCCC(N)=O", "reactions_kcal_mol": [{"product": "C=NCC(N)=O.N#N", "reaction_energy": -45, "barrier": 41, "error": 2, "type": "loss of nitrogen"}, {"product": "N#N.N=CCC(N)=O", "reaction_energy": -53, "barrier": 41, "error": 2, "type": "loss of nitrogen"}, {"product": "C=CC(N)=O.[N-]=[N+]=N", "reaction_energy": 19, "barrier": 45, "error": 1}, {"product": "[N-]=[N+]=NCCC(=N)O", "reaction_energy": 12, "barrier": 46, "error": 1, "type": "[1,3] hydrogen shift"}, {"product": "N=N/N=C/CC(N)=O", "reaction_energy": 12, "barrier": 60, "error": 1, "type": "[1,4] hydrogen shift"}, {"product": "[N-]=[N+]1NCCC(=O)N1", "reaction_energy": 42, "barrier": 62, "error": 1}]}

{"reactant": "CP(C)CCN=[N+]=[N-]", "reactions_kcal_mol": [{"product": "CP1(C)=NN=NCC1", "reaction_energy": 3, "barrier": 30, "error": 1, "type": "ring closure (ring of 6)"}, {"product": "CP(C)CC=N.N#N", "reaction_energy": -53, "barrier": 42, "error": 2, "type": "loss of nitrogen"}, {"product": "C=CP(C)C.[N-]=[N+]=N", "reaction_energy": 19, "barrier": 45, "error": 1}, {"product": "CP(C)C/C=N\\N=N", "reaction_energy": 10, "barrier": 61, "error": 1, "type": "[1,4] hydrogen shift"}, {"product": "CP1CCN(N=N)C1", "reaction_energy": -1, "barrier": 63, "error": 1}, {"product": "CN1N=NCCP1C", "reaction_energy": -2, "barrier": 94, "error": 2}]}

{"reactant": "CC(CO)N=[N+]=[N-]", "reactions_kcal_mol": [{"product": "CC(=N)CO.N#N", "reaction_energy": -55, "barrier": 43, "error": 2, "type": "loss of nitrogen"}, {"product": "C/N=C/CO.N#N", "reaction_energy": -45, "barrier": 43, "error": 2, "type": "loss of nitrogen"}, {"product": "C=CCO.[N-]=[N+]=N", "reaction_energy": 23, "barrier": 48, "error": 1}, {"product": "C/C=C\\O.[N-]=[N+]=N", "reaction_energy": 18, "barrier": 48, "error": 1}, {"product": "C/C(CO)=N/N=N", "reaction_energy": 11, "barrier": 63, "error": 1, "type": "[1,4] hydrogen shift"}, {"product": "C=C(C)N=[N+]=[N-].O", "reaction_energy": 9, "barrier": 77, "error": 1, "type": "loss of water"}]}

{"reactant": "C=CCCCN=[N+]=[N-]", "reactions_kcal_mol": [{"product": "C=CCCC=N.N#N", "reaction_energy": -52, "barrier": 42, "error": 2, "type": "loss of nitrogen"}, {"product": "C=CCCN=C.N#N", "reaction_energy": -44, "barrier": 45, "error": 2, "type": "loss of nitrogen"}, {"product": "C=CCC=C.[N-]=[N+]=N", "reaction_energy": 19, "barrier": 46, "error": 1}, {"product": "C=CCC/C=N\\N=N", "reaction_energy": 12, "barrier": 62, "error": 1, "type": "[1,4] hydrogen shift"}]}

{"reactant": "CC(N=[N+]=[N-])c1ccc(F)cc1", "reactions_kcal_mol": [{"product": "C/C=C1\\C=CC(F)=CC1N=[N+]=[N-]", "reaction_energy": 30, "barrier": 40, "error": 1, "type": "[3,3] sigmatropic shift"}, {"product": "C/N=C/c1ccc(F)cc1.N#N", "reaction_energy": -49, "barrier": 40, "error": 2, "type": "loss of nitrogen"}, {"product": "C/C=C1/C=CC(F)=CC1N=[N+]=[N-]", "reaction_energy": 29, "barrier": 40, "error": 1, "type": "[3,3] sigmatropic shift"}, {"product": "CC(=N)c1ccc(F)cc1.N#N", "reaction_energy": -56, "barrier": 40, "error": 2, "type": "loss of nitrogen"}, {"product": "C/C(=N/N=N)c1ccc(F)cc1", "reaction_energy": 10, "barrier": 61, "error": 1, "type": "[1,4] hydrogen shift"}]}

{"reactant": "[N-]=[N+]=NCCC(F)F", "reactions_kcal_mol": [{"product": "N#N.N=CCC(F)F", "reaction_energy": -51, "barrier": 43, "error": 2, "type": "loss of nitrogen"}, {"product": "C=CC(F)F.[N-]=[N+]=N", "reaction_energy": 21, "barrier": 48, "error": 1}, {"product": "N=N/N=C/CC(F)F", "reaction_energy": 12, "barrier": 61, "error": 1, "type": "[1,4] hydrogen shift"}, {"product": "N=N/N=C\\CC(F)F", "reaction_energy": 13, "barrier": 65, "error": 1, "type": "[1,4] hydrogen shift"}, {"product": "F.[N-]=[N+]=NC/C=C\\F", "reaction_energy": 22, "barrier": 69, "error": 1, "type": "loss of hydrogen fluoride"}]}

{"reactant": "CC(=O)CC(C)N=[N+]=[N-]", "reactions_kcal_mol": [{"product": "CC(=N)CC(C)=O.N#N", "reaction_energy": -54, "barrier": 41, "error": 2, "type": "loss of nitrogen"}, {"product": "C/N=C/CC(C)=O.N#N", "reaction_energy": -44, "barrier": 42, "error": 2, "type": "loss of nitrogen"}, {"product": "C/C=N/CC(C)=O.N#N", "reaction_energy": -45, "barrier": 42, "error": 2, "type": "loss of nitrogen"}, {"product": "C/C=C/C(C)=O.[N-]=[N+]=N", "reaction_energy": 18, "barrier": 43, "error": 1}, {"product": "C=CCC(C)=O.[N-]=[N+]=N", "reaction_energy": 22, "barrier": 45, "error": 1}, {"product": "CC(=O)C/C(C)=N/N=N", "reaction_energy": 10, "barrier": 61, "error": 1, "type": "[1,4] hydrogen shift"}]}

{"reactant": "CC(=O)OC(C)N=[N+]=[N-]", "reactions_kcal_mol": [{"product": "CC(=N)OC(C)=O.N#N", "reaction_energy": -55, "barrier": 37, "error": 1, "type": "loss of nitrogen"}, {"product": "C/N=C/OC(C)=O.N#N", "reaction_energy": -45, "barrier": 38, "error": 1, "type": "loss of nitrogen"}, {"product": "CC(=O)N=[N+]=[N-].CC=O", "reaction_energy": 17, "barrier": 46, "error": 1, "type": "loss of acetaldehyde"}, {"product": "C=COC(C)=O.[N-]=[N+]=N", "reaction_energy": 24, "barrier": 48, "error": 1}, {"product": "CC(=O)O/C(C)=N\\N=N", "reaction_energy": 12, "barrier": 65, "error": 1, "type": "[1,4] hydrogen shift"}]}

{"reactant": "CC(C)N=[N+]=[N-]", "reactions_kcal_mol": [{"product": "CC(C)=N.N#N", "reaction_energy": -54, "barrier": 41, "error": 2, "type": "loss of nitrogen"}, {"product": "C/C=N\\C.N#N", "reaction_energy": -41, "barrier": 42, "error": 2, "type": "loss of nitrogen"}, {"product": "C/C=N/C.N#N", "reaction_energy": -45, "barrier": 42, "error": 2, "type": "loss of nitrogen"}, {"product": "C=CC.[N-]=[N+]=N", "reaction_energy": 22, "barrier": 45, "error": 1, "type": "loss of propene"}, {"product": "CC(C)=NN=N", "reaction_energy": 9, "barrier": 60, "error": 1, "type": "[1,4] hydrogen shift"}]}

{"reactant": "[N-]=[N+]=NCCC1CCC1", "reactions_kcal_mol": [{"product": "N#N.N=CCC1CCC1", "reaction_energy": -52, "barrier": 42, "error": 2, "type": "loss of nitrogen"}, {"product": "C=NCC1CCC1.N#N", "reaction_energy": -44, "barrier": 44, "error": 2, "type": "loss of nitrogen"}, {"product": "C=CC1CCC1.[N-]=[N+]=N", "reaction_energy": 19, "barrier": 46, "error": 1}, {"product": "N=N/N=C/CC1CCC1", "reaction_energy": 10, "barrier": 59, "error": 1, "type": "[1,4] hydrogen shift"}, {"product": "N=N/N=C\\CC1CCC1", "reaction_energy": 12, "barrier": 63, "error": 1, "type": "[1,4] hydrogen shift"}, {"product": "C1CC2(C1)CCN=NN2", "reaction_energy": -5, "barrier": 65, "error": 1}, {"product": "C1CC2CCN=NN2C1", "reaction_energy": -20, "barrier": 81, "error": 1}]}